[1,3] hydrogen shift: 10 computed examples (gas phase, no zero-point energy; closed-shell steps only; from a machine-learned potential, ±0.03 eV)

reaction energy, barrier in eV
- CCNC(S)NCC → CCNC([S-])[NH2+]CC: 0.65, 1.27
- CC(C)(/C=C/N)C(=N)O → CC(C)(/C=C/N)C(N)=O: -0.53, 1.49
- CCC(=C=C(C)N)NO → CCC(/C=C(\C)N)=N\O: -1.30, 1.76
- CNC(=O)NC → C/N=C(/O)NC: 0.71, 2.01
- CC(=S)SB(P)S → CC(=S)[SH+][B-](=P)S: 1.88, 2.42
- C=CP[C@@H](F)[C@H](C)CCC → C/C=P/[C@@H](F)[C@H](C)CCC: -0.07, 2.62
- COC1(CC=S)CC(C)=C1Br → COC1(/C=C/S)CC(C)=C1Br: 0.05, 2.71
- C=C/N=C(/C)C(C)OC → C=CNC(=C)C(C)OC: -0.04, 2.75
- CN1CC=C(N)CC1 → CN1CCC(=N)CC1: -0.15, 2.85
- CC(C)(N)C(=N)CS → CC(C)(N)/C(N)=C\S: 0.25, 3.77